Computed reactions, easiest found (gas phase, electronic energies; reactants and products apart; closed-shell steps only; machine-learned potential, ±0.6 kcal/mol)

Reactions of CC1=C(F)C1F.CC1C=C(F)N1
  C[C@H]1N[C@]2(F)[C@H]1[C@@]1(F)[C@@H](F)[C@]12C   activation energy 26.8 kcal/mol, reaction energy -50.7 kcal/mol
  C[C@H]1N=C(F)[C@H]1[C@]1(F)[C@@H](C)[C@@H]1F   activation energy 27.6 kcal/mol, reaction energy -56.0 kcal/mol
Reactions of CC/C(O)=C/C(C)(C)F
  CCC(=O)CC(C)(C)F   activation energy 64.0 kcal/mol, reaction energy -8.9 kcal/mol
  C.CCC(=O)/C=C(/C)F   activation energy 70.4 kcal/mol, reaction energy +12.6 kcal/mol
  CC=C=CC(C)(C)F.O   activation energy 89.7 kcal/mol, reaction energy +30.8 kcal/mol
  CC.CC(C)(F)C=C=O   activation energy 92.9 kcal/mol, reaction energy +19.7 kcal/mol
Reactions of C=C1CC(O)(F)C=C1Cl
  C=C1CC(=O)C=C1Cl.F   activation energy 36.7 kcal/mol, reaction energy +2.9 kcal/mol
  C=C1C=C(O)C=C1Cl.F   activation energy 50.8 kcal/mol, reaction energy +15.4 kcal/mol
  C=C(C)/C(Cl)=C\C(=O)F   activation energy 63.9 kcal/mol, reaction energy +2.5 kcal/mol
  OC1=CC(Cl)=C(CF)C1   activation energy 66.7 kcal/mol, reaction energy +7.2 kcal/mol
  C=C(Cl)C(=C)CC(=O)F   activation energy 80.5 kcal/mol, reaction energy +1.3 kcal/mol
  C=C1C[C@]2(F)O[C@@H]2[C@H]1Cl   activation energy 82.0 kcal/mol, reaction energy +20.1 kcal/mol
  OCC1=C(Cl)C=C(F)C1   activation energy 89.2 kcal/mol, reaction energy +12.3 kcal/mol
Reactions of CC#COC(C)S
  CC=C=O.CC=S   activation energy 24.6 kcal/mol, reaction energy -12.7 kcal/mol
  C=CS.CC=C=O   activation energy 33.6 kcal/mol, reaction energy -10.0 kcal/mol
  CC#CO.CC=S   activation energy 46.3 kcal/mol, reaction energy +16.3 kcal/mol
  C/C=C1/OC(C)S1   activation energy 55.3 kcal/mol, reaction energy -26.6 kcal/mol